Calculated reactions (gas phase, electronic energies; relative to separate molecules; closed-shell steps only; machine-learned potential)

**CCC(S)(CC)C[SiH3]**
→ C=C(CC)CC.[SiH3]S: Ea = 50 ± 1 kcal/mol
→ CCC(=C[SiH3])CC.S: Ea = 60 ± 1 kcal/mol  (loss of hydrogen sulfide)
→ C/C=C(\CC)C[SiH3].S: Ea = 62 ± 1 kcal/mol  (loss of hydrogen sulfide)
→ CCC(C)(CC)S[SiH3]: Ea = 71 ± 1 kcal/mol
→ CC.CCC(=S)C[SiH3]: Ea = 76 ± 1 kcal/mol  (loss of ethane)
→ CCC(C)(C[SiH3])CS: Ea = 80 ± 1 kcal/mol
→ CCC(C)(S)CC[SiH3]: Ea = 90 ± 1 kcal/mol
**CS.ClCc1ccccn1**
→ CSC1C=CCC(CCl)=N1: Ea = 41 ± 1 kcal/mol  (addition)
→ CSC1C=CCN=C1CCl: Ea = 45 ± 1 kcal/mol  (addition)
→ CSC1C=C(CCl)N=CC1: Ea = 57 ± 1 kcal/mol  (addition)
→ CSC1C=NC(CCl)=CC1: Ea = 62 ± 2 kcal/mol  (addition)
→ CSN1C=CCC=C1CCl: Ea = 66 ± 1 kcal/mol  (addition)
→ SCC1C=CCN=C1CCl: Ea = 67 ± 1 kcal/mol  (addition)
→ SCC1C=CCC(CCl)=N1: Ea = 70 ± 1 kcal/mol  (addition)
**C=C(C)C(F)(Br)CCN**
→ Br.C=C(C)/C(F)=C/CN: Ea = 43 ± 1 kcal/mol  (loss of hydrogen bromide)
→ C=C(C)/C(F)=C/C[NH3+].[Br-]: Ea = 59 ± 1 kcal/mol  (loss of bromide)
→ CC1(C)NCCC1(F)Br: Ea = 60 ± 1 kcal/mol
→ C=CC(F)(Br)C(=C)C.N: Ea = 65 ± 1 kcal/mol  (loss of ammonia)
→ C=C(C)/C(Br)=C\CN.F: Ea = 66 ± 1 kcal/mol  (loss of hydrogen fluoride)
→ C=C(C)/C(Br)=C/CN.F: Ea = 66 ± 1 kcal/mol  (loss of hydrogen fluoride)
→ C/C(CF)=C(/Br)CCN: Ea = 68 ± 1 kcal/mol  ([1,3] shift of a group)
→ C=C(C)C(C)(F)Br.C=N: Ea = 107 ± 1 kcal/mol
**CC(C=N)N=O.CC1SCN1S**
→ C[C@H]1SCN1S[C@@H](N)[C@H](C)N=O: Ea = 36 ± 2 kcal/mol  (addition)
→ C[C@H](C=N)N(O)SN1CS[C@H]1C: Ea = 37 ± 2 kcal/mol  (addition)
→ C[C@H](CNSN1CS[C@H]1C)N=O: Ea = 40 ± 1 kcal/mol  (addition)
**C=NCC(=C=O)C(C)NO**
→ C/C=N/O.C=NCC#CO: Ea = 50 ± 1 kcal/mol
→ C#N.C=C(C=O)C(C)NO: Ea = 51 ± 1 kcal/mol  (loss of hydrogen cyanide)
→ C=NC[C@H]1C(=O)ON[C@H]1C: Ea = 52 ± 1 kcal/mol
→ C=NCC(=C=O)C(C)=N.O: Ea = 60 ± 1 kcal/mol  (loss of water)
→ C=NC[C@H]1C(=O)N(O)[C@@H]1C: Ea = 64 ± 1 kcal/mol
→ C=NCC1=C(O)N(O)C1C: Ea = 68 ± 1 kcal/mol
→ CC1C(=C=O)CNCN1O: Ea = 91 ± 1 kcal/mol
**CBC(=N)/C=C/Cl**
→ CB1C(=N)C1CCl: Ea = 36 ± 1 kcal/mol
→ CBC1=CC(Cl)N1: Ea = 38 ± 1 kcal/mol  (ring closure (ring of 4))
→ CB1NC1/C=C/Cl: Ea = 38 ± 1 kcal/mol
**FC#CC1COC1**
→ C=CC#CF.C=O: Ea = 65 ± 1 kcal/mol  (retro-[2+2] cycloaddition)
→ F[C]C=C1COC1: Ea = 74 ± 1 kcal/mol  ([1,2] hydrogen shift)
→ FC1=C2CC2CO1: Ea = 76 ± 1 kcal/mol
→ C=C(C#CF)CO: Ea = 83 ± 1 kcal/mol
**C=CC=C.CC(=O)Oc1ccccn1**
→ CC(=O)O[C@]12CC=CC[C@H]1C=CC=N2: Ea = 36 ± 1 kcal/mol  ([4+2] cycloaddition)
→ C/C=C\Cc1ccc(OC(C)=O)nc1: Ea = 46 ± 2 kcal/mol  (addition)
**CC1CC1=N.O=C(O)C#CO**
→ C[C@H]1C[C@@]1(N)C(=C=O)C(=O)O: Ea = -9 ± 1 kcal/mol  (addition)
→ C[C@H]1C[C@@]1(N)OC(=O)C#CO: Ea = 18 ± 1 kcal/mol  (addition)
→ N=C1CC1C/C(O)=C\C(=O)O: Ea = 55 ± 2 kcal/mol  (addition)
→ N=C1CC1CC(O)=C=C(O)O: Ea = 60 ± 1 kcal/mol  (addition)
**NC(=S)C(Cl)C=O**
→ N=C(S)C(Cl)C=O: Ea = 41 ± 1 kcal/mol  ([1,3] hydrogen shift)
→ N=C1S[C@H](O)[C@@H]1Cl: Ea = 47 ± 1 kcal/mol
→ N=C=S.O/C=C\Cl: Ea = 50 ± 1 kcal/mol
→ N/C(S)=C(/Cl)C=O: Ea = 51 ± 1 kcal/mol  ([1,3] hydrogen shift)
→ NC1=C(Cl)C(O)S1: Ea = 59 ± 1 kcal/mol
**CCC1=CC1S.OCC1=CC1S**
→ CC[C@]1([C@H]2[C@H](S)[C@@H]2CO)C=C1S: Ea = 19 ± 1 kcal/mol  (addition)
**C1P[C@H]2N[C@@H]12.S=C1CNN1S**
→ S=C1CN[PH]2(CC3NC32)N1S: Ea = 19 ± 1 kcal/mol
→ S=C(CNNS)P1C[C@@H]2N[C@@H]21: Ea = 50 ± 2 kcal/mol